Lowest calculated barriers found (electronic energies, gas phase; products apart)

{
  "reactant": "CSS/N=C(\\C)C(C)C(C)C",
  "reactions_kj_mol": [
    {
      "product": "C=C(N=S)C(C)C(C)C.CS",
      "barrier": 218,
      "reaction_energy": 215,
      "error": 9,
      "type": "loss of methanethiol"
    },
    {
      "product": "C/C=C(\\C)NSSC.C=CC",
      "barrier": 254,
      "reaction_energy": 121,
      "error": 3,
      "type": "loss of propene"
    },
    {
      "product": "CSSN/C(C)=C(/C)C(C)C",
      "barrier": 284,
      "reaction_energy": 17,
      "error": 3,
      "type": "[1,3] hydrogen shift"
    }
  ]
}